Substituent effects on [R]CC(=O)SC with formonitrile oxide (substitution at oxygen), calculated (electronic energies, gas phase; reactants and products apart; lowest routes found; machine-learned potential, ±0.8 kcal/mol)

R = 4-(trifluoromethyl)phenyl: C#[N+][O-].CSC(=O)Cc1ccc(C(F)(F)F)cc1 → C#N.CS(=O)C(=O)Cc1ccc(C(F)(F)F)cc1

R,barrier relative to R = H / kcal/mol,reaction energy / kcal/mol
nitro,-2,-25
carboxymethyl,-2,-27
difluoromethyl,-1,-24
trifluoromethyl,-1,-25
cyano,-1,-24
formyl,-1,-26
4-(trifluoromethyl)phenyl,0,-25
H,0,-25
4-fluorophenyl,0,-25
4-pyridyl,0,-24
trimethylsilyl,0,-28
methoxymethyl,0,-25
vinyl,1,-25
isopropenyl,1,-25
dimethylphosphino,1,-26
benzyl,1,-26
(R = H: 49 kcal/mol)